Computed reactions, easiest found (gas phase, no zero-point energy; products apart; from a machine-learned potential, ±2 kJ/mol)

reaction, reaction energy, barrier (kJ/mol)
CCNC(=S)CCO>>C=C(S)NCC.C=O,164,199
CCNC(=S)CCO>>C=C.N=C(S)CCO,139,254
CCNC(=S)CCO>>C=CC(=S)NCC.O,56,289
CCNC(=S)CCO>>C=C.NC(=S)CCO,97,378
CCNC(=S)CCO>>CCN=C=S.CCO,75,388
CCNC(=S)CCO>>C=O.CCNC(C)=S,88,389
CCNC(=S)CCO>>C.C=NC(=S)CCO,133,422